Calculated relative energies of isomers, kJ/mol (electronic energies, gas phase; best shapes found; ±1.8 kJ/mol)

| isomer | energy |
|---|---|
| C/C=C/C(N)N | 0 |
| CC[C@H]1N[C@H]1N | 48 |
| C/C=[C-]/C(N)[NH3+] | 276 |